Easiest reactions found, calculated (gas phase, electronic energies; reactants and products apart; closed-shell steps only; machine-learned potential)

Reactant: C=C/C(P)=C\O.C=CON(C)S
Product: C=C/C(P)=C\OC(C)ON(C)S
Barrier: 34 ± 1 kcal/mol
Reaction energy: -23 ± 1 kcal/mol

Reactant: C[C@]1(F)C=C2C[C@H](O)C[C@H]21
Product: C/C(F)=C/C1=CCC(O)C1
Barrier: 35 ± 1 kcal/mol
Reaction energy: -21 ± 1 kcal/mol

Reactant: C[C@]1(F)C=C2C[C@H](O)C[C@H]21
Product: C=C1C=C2C[C@H](O)C[C@@H]12.F
Barrier: 57 ± 1 kcal/mol
Reaction energy: 16 ± 1 kcal/mol

Reactant: C[C@]1(F)C=C2C[C@H](O)C[C@H]21
Product: C[C@]1(F)C=C2CC=C[C@H]21.O
Barrier: 73 ± 1 kcal/mol
Reaction energy: 15 ± 1 kcal/mol

Reactant: C[C@]1(F)C=C2C[C@H](O)C[C@H]21
Product: CC1=C[C@](C)(F)[C@@H]1CC=O
Barrier: 81 ± 1 kcal/mol
Reaction energy: -8 ± 1 kcal/mol

Reactant: C[C@]1(F)C=C2C[C@H](O)C[C@H]21
Product: C[C@@H]1C(CC=O)=C[C@]1(C)F
Barrier: 81 ± 1 kcal/mol
Reaction energy: -6 ± 1 kcal/mol

Reactant: C[C@]1(C(=N)O)C[C@](C)(F)[Si@H]1N
Product: C[C@]1(C(N)=O)C[C@](C)(F)[Si@H]1N
Barrier: 36 ± 1 kcal/mol
Reaction energy: -14 ± 1 kcal/mol

Reactant: C[C@]1(C(=N)O)C[C@](C)(F)[Si@H]1N
Product: C[C@H]1C[C@](C)(F)[Si@@H](N)OC1=N
Barrier: 67 ± 1 kcal/mol
Reaction energy: -40 ± 1 kcal/mol

Reactant: C=C/C=C(\O)[C@H]1OC[C@@H]1O
Product: C/C=C\C(=O)[C@H]1OC[C@@H]1O
Barrier: 26 ± 1 kcal/mol
Reaction energy: -4 ± 1 kcal/mol

Reactant: C=C/C=C(\O)[C@H]1OC[C@@H]1O
Product: C=C[C@@H]1OC[C@H](O)C=C1O
Barrier: 60 ± 2 kcal/mol
Reaction energy: -15 ± 1 kcal/mol

Reactant: C=C/C=C(\O)[C@H]1OC[C@@H]1O
Product: C=C/C=C(\O)C=O.C=CO
Barrier: 70 ± 1 kcal/mol
Reaction energy: -2 ± 1 kcal/mol

Reactant: C=C/C=C(\O)[C@H]1OC[C@@H]1O
Product: C=CC/C(O)=C\OCC=O
Barrier: 76 ± 1 kcal/mol
Reaction energy: 2 ± 1 kcal/mol

Reactant: CB1CCOC1(N)O
Product: CB(CCO)C(N)=O
Barrier: 33 ± 1 kcal/mol
Reaction energy: -9 ± 1 kcal/mol

Reactant: CB1CCOC1(N)O
Product: C[B-]12CCOC1([NH3+])O2
Barrier: 38 ± 1 kcal/mol
Reaction energy: 17 ± 1 kcal/mol

Reactant: CB1CCOC1(N)O
Product: C[B-]1([NH3+])CCOC1=O
Barrier: 41 ± 1 kcal/mol
Reaction energy: -32 ± 1 kcal/mol

Reactant: CB1CCOC1(N)O
Product: CB(CCO)C(=N)O
Barrier: 49 ± 1 kcal/mol
Reaction energy: 1 ± 1 kcal/mol

Reactant: CNCCC(C)C#CN
Product: C[C@H]1CCN(C)[C@H]1[C]N
Barrier: 57 ± 2 kcal/mol
Reaction energy: 1 ± 1 kcal/mol

Reactant: CNCCC(C)C#CN
Product: CNCCC(C)C=C=N
Barrier: 76 ± 1 kcal/mol
Reaction energy: -11 ± 1 kcal/mol

Reactant: C[C@H]1C[C@](Cl)(CO)N1C
Product: CC1C/C(=C\O)N1C.Cl
Barrier: 28 ± 1 kcal/mol
Reaction energy: 23 ± 1 kcal/mol

Reactant: C[C@H]1C[C@](Cl)(CO)N1C
Product: CC1C=C(CO)N1C.Cl
Barrier: 30 ± 1 kcal/mol
Reaction energy: 30 ± 1 kcal/mol

Reactant: C[C@H]1C[C@](Cl)(CO)N1C
Product: C/C=N\C.C=C(Cl)CO
Barrier: 69 ± 2 kcal/mol
Reaction energy: 24 ± 1 kcal/mol

Reactant: C[C@H]1C[C@](Cl)(CO)N1C
Product: C[C@H]1C[C@@](O)(Cl)CN1C
Barrier: 88 ± 1 kcal/mol
Reaction energy: -14 ± 1 kcal/mol

Reactant: O=C1C[C@H](Cl)[C@H]1Cl
Product: C=CCl.O=C=CCl
Barrier: 52 ± 1 kcal/mol
Reaction energy: 34 ± 1 kcal/mol

Reactant: O=C1C[C@H](Cl)[C@H]1Cl
Product: C=C=O.Cl/C=C/Cl
Barrier: 59 ± 1 kcal/mol
Reaction energy: 25 ± 1 kcal/mol

Reactant: O=C1C[C@H](Cl)[C@H]1Cl
Product: Cl.O=C1CC=C1Cl
Barrier: 62 ± 1 kcal/mol
Reaction energy: 17 ± 1 kcal/mol

Reactant: O=C1C[C@H](Cl)[C@H]1Cl
Product: Cl.O=C1C=CC1Cl
Barrier: 63 ± 1 kcal/mol
Reaction energy: 19 ± 1 kcal/mol

Reactant: O=C1C[C@H](Cl)[C@H]1Cl
Product: C=CC(Cl)C(=O)Cl
Barrier: 64 ± 1 kcal/mol
Reaction energy: -6 ± 1 kcal/mol

Reactant: O=C1C[C@H](Cl)[C@H]1Cl
Product: Cl.O=C1C=C(Cl)C1
Barrier: 72 ± 1 kcal/mol
Reaction energy: 16 ± 1 kcal/mol

Reactant: O=C1C[C@H](Cl)[C@H]1Cl
Product: OC1=C(Cl)C(Cl)C1
Barrier: 79 ± 1 kcal/mol
Reaction energy: 8 ± 1 kcal/mol

Reactant: O=C1C[C@H](Cl)[C@H]1Cl
Product: O=C=CC(Cl)CCl
Barrier: 84 ± 1 kcal/mol
Reaction energy: 0 ± 1 kcal/mol